Calculated reactions, lowest barriers found (gas phase, electronic energies; products apart; closed-shell steps only; machine-learned potential)

COC[C@@H]1C[C@H]1/C=C/CCO

| product | barrier (kcal/mol) | reaction energy (kcal/mol) |
|---|---|---|
| C=C(/C=C\CCCO)COC | 64 ± 1 | -4 ± 1 |
| C=C(C/C=C/CCO)COC | 65 ± 1 | -5 ± 1 |
| COC[C@@H]1C[C@H]1[C@@H]1CCCO1 | 72 ± 1 | -10 ± 1 |
| C=C(/C=C/CCO)CCOC | 72 ± 2 | -9 ± 1 |
| C/C=C/[C@@H]1C[C@H]1COC.C=O | 92 ± 1 | 19 ± 1 |

CC(=O)O/C=C/[C@@H]1C[C@H]1C=O

| product | barrier (kcal/mol) | reaction energy (kcal/mol) |
|---|---|---|
| CC(=O)O/C=C/C=C/C=C\O | 52 ± 2 | -4 ± 1 |
| C=C=O.O=CC[C@@H]1C[C@H]1C=O | 67 ± 1 | 30 ± 1 |
| CC(=O)O/C=C/C=C(/C)C=O | 69 ± 2 | -10 ± 1 |
| C=C=O.O=C[C@@H]1C[C@H]1/C=C/O | 73 ± 1 | 37 ± 1 |